Calculated reactions (electronic energies, gas phase; ±0.8 kcal/mol)

Start: CNC(=O)[C@@]1(F)CCC[C@@H]1C

| product | barrier (kcal/mol) |
|---|---|
| C/N=C1\O[C@]12CCC[C@@H]2C.F | 51.8 |